Computed reactions, easiest found (gas phase, no zero-point energy; reactants and products apart; closed-shell steps only)

Start: CB(CBr)NS.CSC1=COC1

| product | reaction energy (kJ/mol) | barrier (kJ/mol) | kind |
|---|---|---|---|
| CS[C@H]1CO[C@@H]1SNB(C)CBr | -124 ± 4 | 123 ± 4 | addition |

---

Start: CC/C(C)=C/SNO

| product | reaction energy (kJ/mol) | barrier (kJ/mol) | kind |
|---|---|---|---|
| CCC(C)/C=[S+]\N[O-] | 113 ± 2 | 147 ± 2 | [1,5] hydrogen shift |
| CCC(C)(C=S)NO | -26 ± 2 | 167 ± 9 | [1,3] shift of a group |

---

Start: BC[C@](C)(O)[C@@H](C)CS

| product | reaction energy (kJ/mol) | barrier (kJ/mol) | kind |
|---|---|---|---|
| BCC(C)(O)CC.C=S | 106 ± 3 | 321 ± 3 |  |